Retro-[2+2] cycloaddition: 12 computed examples (electronic energies, gas phase; products apart; closed-shell steps only)

reaction energy in kJ/mol
C#CSC(=C)C1(OC)CCN1>>C#CSC(=C)C(=N)OC.C=C  +15 ± 3
CC1(C)CCN1CN>>C=C(C)C.C=NCN  +64 ± 2
CCC1CC(=O)N1O>>C=C=O.CC/C=N/O  +98 ± 2
C=C/C=C(\O)[C@H]1OC[C@@H]1O>>C=C/C=C(\O)C=O.C=CO  -8 ± 2
N=C1OOC1CF>>N=C=O.O=CCF  -291 ± 2
C=C(C)N1SCN1C>>C=C(C)N=S.C=NC  +13 ± 2
C[C@@H]1[C@@H](C)O[C@H]1CO>>C/C=C/CO.CC=O  +46 ± 1
CC(=O)[C@H]1OC[C@@]1(F)Cl>>C=C(F)Cl.CC(=O)C=O  +40 ± 3
CC1=C(C(C)C(=O)Cl)OC1>>C=O.CC#CC(C)C(=O)Cl  +89 ± 3
C[C@H]1C[C@](Cl)(CO)N1C>>C/C=N\C.C=C(Cl)CO  +102 ± 3
C[C@]1([C@H](S)C=O)CNC1=S>>C=C(C)C(S)C=O.N=C=S  +52 ± 3
C/C(=N\OO)ON1COO1>>C/C(=N\OO)ON=O.C=O  -263 ± 3